Calculated relative energies of isomers, kJ/mol (gas phase, electronic energies; best shapes found; ±2 kJ/mol)

CP1C=N[C@@H](N)[C@@H]1Cl < CP(C=N)C(Cl)C=N < [C-]#[N+][C@@H](N)[C@H](Cl)PC
0, 61, 95